Retro-[4+2] cycloaddition: 10 computed examples (gas phase, no zero-point energy; products apart; closed-shell steps only; machine-learned potential, ±0.03 eV)

barrier, reaction energy in eV
C[C@@H]1C=C[C@H](N)CC1 | C/C=C/C=C/N.C=C | 2.67 | 1.68
CCC1(C)C=NNCO1 | C=O.CC/C(C)=C\N=N | 2.26 | 1.39
CC1=NC(C)N=N[C]1 | CC#N.[C-]#[N+]/N=C\C | 0.61 | -0.84
CC1=COC(=O)CC1C | C/C=C(\C)C=O.C=C=O | 2.99 | 1.77
OC1=C=C(SS)NCC1 | C=C.N=C(C#CO)SS | 2.50 | 1.52
CC#CC1=NCN=CC1 | C#N.C=NC(=C)C#CC | 2.28 | 1.21
OC1=C=C(SS)NCC1 | C=C(O)C#CSS.C=N | 2.21 | 1.32
C=C1CCC(N)=NC1 | C=C=C.C=NC(=C)N | 3.70 | 2.83
CCC1=CCCN(O)C1Br | C=C/C(=C/Br)CC.C=NO | 2.67 | 1.59
CN1C=C=CC(=O)O1 | C#CC=C=O.CN=O | 1.60 | 1.01